Calculated reactions, lowest barriers found (electronic energies, gas phase; reactants and products apart; closed-shell steps only)

product, reaction energy, barrier (kcal/mol)

From C=CCC#CBC(=C)N=C
C=NC(=C)BC1=CC=CC1	-31 ± 1	56 ± 1
BC1=C(CC=C)C=NC1=C	-28 ± 1	59 ± 1
C=CCC1=C2BC(=NC1)C2	71 ± 2	87 ± 1


From N#CC(=C=N)ON
N#CC(=O)C(=N)N	-71 ± 1	29 ± 2
N.N#CC(=O)C#N	-47 ± 1	34 ± 1
N#CC1[C]NNO1	24 ± 1	71 ± 1


From COCN1CCC=N1
COC[NH+]1CC=C[N-]1	39 ± 1	59 ± 1
C=O.CN1CCC=N1	13 ± 1	73 ± 1
C1CN2COCN2C1	4 ± 1	75 ± 2
COCN1CC[C]N1	39 ± 1	77 ± 1
C.O=CN1CCC=N1	-15 ± 1	90 ± 2


From C=C=NCC(C)=C=O
C=C(C)C(=O)CC#N	-36 ± 1	22 ± 1
C=NC(=C)OC#CC	28 ± 1	54 ± 1
C#CN=C.CC=C=O	37 ± 1	65 ± 1
C#CN1CC1(C)C=O	24 ± 1	66 ± 1


From O=C1OC1NO
O=CNO.[C-]#[O+]	-23 ± 1	28 ± 1
N=C1OC1=O.O	-19 ± 1	70 ± 1


From C=C=C(Cl)SC.COC(=O)Br
C=C(C(=O)OC)C(Cl)(Br)SC	-32 ± 1	29 ± 1
C#C[C@@](Cl)(SC)[C@@](O)(Br)OC	5 ± 1	51 ± 1
C=C(Br)C(Cl)(SC)C(=O)OC	-33 ± 1	51 ± 1
C#C[C@@](Cl)(O[C@@H](Br)OC)SC	17 ± 1	58 ± 1